Isomers by computed energy, kcal/mol (gas phase, electronic energies; best shapes found; machine-learned potential, ±0.6 kcal/mol)

isomer,energy
C=C1[C@H](C)[C@@H](Cl)C[C@H]1C,0
C/C=C(C)\C(C)=C/CCl,15
C=C(Cl)C(C)/C(C)=C\C,18
C[C@H]1C[C@]2(Cl)[C@@H](C)[C@]12C,27